[2+1] cycloaddition: 10 computed examples (gas phase, no zero-point energy; relative to separate molecules; from a machine-learned potential)

(barrier, reaction energy; kcal/mol)
- C=CCC=C.CN=[N+]=[N-] → C=CCC1CN1/N=N/C: 33 ± 1, 2 ± 1
- C=C.[N-]=[N+]=N → N=NN1CC1: 37 ± 1, 8 ± 1
- C#CC=C.CN=[N+]=[N-] → C=CC1=CN1/N=N\C: 48 ± 1, 22 ± 1
- C=C.C=[N+]=[N-] → C=NN1CC1: 32 ± 1, -5 ± 1
- C=CCC=C.CN=[N+]=[N-] → C=CCC1CN1/N=N\C: 47 ± 1, 3 ± 1
- C=CCCO.[N-]=[N+]=N → N=NN1CC1CCO: 36 ± 1, 9 ± 1
- C=CCOC.C=[N+]=[N-] → C=NN1CC1COC: 32 ± 1, -6 ± 1
- C=CC1CO1.[N-]=[N+]=N → N=NN1C[C@@H]1[C@@H]1CO1: 46 ± 1, 13 ± 1
- COP(C)C=O.O=C=NN=S → COP1(C)(C=O)SN1N=C=O: 25 ± 2, -25 ± 1
- C=C.CN=[N+]=[N-] → C/N=N\N1CC1: 47 ± 1, 7 ± 1